Lowest calculated barriers found (gas phase, no zero-point energy; closed-shell steps only; ±0.6 kcal/mol)

# C[C@@H]1SN[C@H](C=O)N1C
- C=NC(C)SN/C=C/O: Ea = 61.1 kcal/mol   ΔE +18.8 kcal/mol
- C[C@@H]1SN2[C@H]([C@@H]2O)N1C: Ea = 61.4 kcal/mol   ΔE +21.1 kcal/mol
- CC1SN/C(=C\O)N1C: Ea = 72.4 kcal/mol   ΔE +5.6 kcal/mol  ([1,3] hydrogen shift)
- CN1[C@@H]2C[C@H](O)[C@H]1NS2: Ea = 82.4 kcal/mol   ΔE -5.0 kcal/mol